Loss of bromide, calculated (gas phase, electronic energies; relative to the pair in contact; products in contact; closed-shell steps only; ±0.6 kcal/mol)

(barrier, reaction energy; kcal/mol)
CC(C)C(C)Br.[BH4-] | B.CCC(C)C.[Br-] | 17 | -17
C[S-].O=CCCBr | C=C.CSC=O.[Br-] | 20 | -18
C=C(C)C(C)Br.[C-]#N | C#N.C=CC(=C)C.[Br-] | 20 | -18
COCCBr.[OH-] | C=COC.O.[Br-] | 6 | -50
COC(C)Br.[C-]#N | C#N.C[C]OC.[Br-] | 27 | +27
N#Cc1ccc(CCBr)cc1.[Cl-] | C=C.N#Cc1ccc(Cl)cc1.[Br-] | 70 | +34
C=CCCCBr.[F-] | C=C.C=CCF.[Br-] | 46 | -3
OCCCCBr.[F-] | C=C.OCCF.[Br-] | 95 | +4
[Cl-].[SiH3]CCBr | C=C[SiH3].Cl.[Br-] | 24 | +15
COC(C)Br.[N-]=[N+]=[N-] | C=COC.[Br-].[N-]=[N+]=N | 16 | -1
COCCCBr.[BH4-] | B.CCCOC.[Br-] | 15 | -17
CC(Br)S(C)(=O)=O.[F-] | C=CS(C)(=O)=O.F.[Br-] | 12 | -27